[3,3] sigmatropic shift, calculated reaction energy and barrier (gas phase, no zero-point energy; from a machine-learned potential, ±3 kJ/mol)

(reaction energy, barrier; kJ/mol)
[SiH3]N1NC=NNC1=C=S | N=CN1N/C(=N\[SiH3])C1=S | -105 | 113
C=NC(=C)OC(=N)C=S | C=NC(=O)CSC=C=N | -26 | 145
C/C(=N/N)C(C)N1C=N1 | C/C=C(\C)N(N)C1N=N1 | -41 | 153
C=C(C)N(CC)NC=O | CC/N=C(\C)COC=N | -38 | 183
C=C1C(=S)[C@@H]2C=N[C@]12Cl | S=C=C1CN2C=CC12Cl | 68 | 202
C#CC1(C)CN=CSN1 | C=NC1C=C=C(C)NS1 | 95 | 216